Calculated reaction energies (gas phase, electronic energies; products apart; ±0.03 eV)

CC#CC(N)=C=C(Cl)CC
- CC#CC(=N)C#CCC.Cl: energy change 0.64 eV  (loss of hydrogen chloride)
- C=C=C=C(N)/C=C(\Cl)CC: energy change -0.31 eV  ([1,5] hydrogen shift)
- CC#C/C([NH3+])=[C-]/C(Cl)=C\C: energy change 2.05 eV  ([1,5] hydrogen shift)

---

C[C@]12C=C[C@@]1(O)S2
- Cc1ccc(O)s1: energy change -2.31 eV  (ring opening)
- CC1(C(O)=S)C=C1: energy change -0.17 eV
- CC1(O)C=CC1=S: energy change -0.81 eV

---

N#C/C(=N/C(=O)Br)C1(F)C=C1
- N#C[C@]12N=C(Br)O[C@@H]3[C@H]1[C@@]32F: energy change 0.27 eV
- N#C[C@]1(N=C=O)[C@H]2[C@@H](Br)[C@]21F: energy change -0.14 eV
- N#CC1=C(F)C=COC(Br)=N1: energy change -1.07 eV  ([1,5] shift of a group)
- O=C(Br)N=C=C=NC1C=C1F: energy change 2.45 eV  ([3,3] sigmatropic shift)